Lowest calculated barriers found (electronic energies, gas phase; products apart)

Reactions of C/C=C/C(C=S)/N=C(\C)CN
1. C/C=C/C1=NC(C)(CN)SC1; Ea = 142 ± 3 kJ/mol, reaction energy -128 ± 3 kJ/mol
2. C/C=C/C(C[S-])=[N+]=C(C)CN; Ea = 160 ± 3 kJ/mol, reaction energy 135 ± 9 kJ/mol  ([1,2] hydrogen shift)
3. C/C=C/C=C/SNCC(C)=N; Ea = 267 ± 3 kJ/mol, reaction energy 2 ± 3 kJ/mol


Reactions of C/C=N/C1=C(C)C(C(C)C)S1
1. C/C=N/C(=S)/C(C)=C/C(C)C; Ea = 112 ± 3 kJ/mol, reaction energy 0 ± 3 kJ/mol  (ring opening)
2. C/C=N/C1SC=C1C.C=CC; Ea = 281 ± 3 kJ/mol, reaction energy 154 ± 3 kJ/mol  (loss of propene)


Reactions of C=C(C)C(BC)=C=CC
1. CBC1=C(C)C/C1=C\C; Ea = 143 ± 3 kJ/mol, reaction energy -21 ± 3 kJ/mol  (ring closure (ring of 4))
2. CBC(C#CC)=C(C)C; Ea = 207 ± 3 kJ/mol, reaction energy -7 ± 3 kJ/mol  ([1,5] hydrogen shift)
3. C=C(C)C#CBCCC; Ea = 435 ± 3 kJ/mol, reaction energy -3 ± 3 kJ/mol


Reactions of CC1ONC=CS1
1. CC=O.N=CC=S; Ea = 58 ± 2 kJ/mol, reaction energy -48 ± 2 kJ/mol  (retro-[4+2] cycloaddition)